Partners for C=C(C)S(C)=O: lowest calculated barriers found (gas phase, electronic energies; relative to separate molecules; closed-shell steps only; ±0.6 kcal/mol)

| partner | products | barrier (kcal/mol) | reaction energy (kcal/mol) |
|---|---|---|---|
| ammonia | CS(=O)C(C)(C)N | 58.2 | -19.0 |
| imidazole | C=C(CC1CNC=N1)S(C)=O | 43.6 | -2.3 |
| methyl hydroperoxide | COOC[C-](C)[S+](C)O | 27.5 | 8.6 |
| water | C[C-](CO)[S+](C)O | 34.4 | 16.9 |
| furan | CS(=O)C1(C)CC2C=CC1O2 | 21.1 | -12.9 |
| hydroxyborane | CC(CBO)S(C)=O | 15.3 | -33.5 |
| phosphaethene | C=C(CPC)S(C)=O | 14.5 | -28.5 |